Loss of hydrogen cyanide, calculated barrier and reaction energy (gas phase, no zero-point energy; products apart, ions in contact; closed-shell steps only; from a machine-learned potential)

barrier, reaction energy in kJ/mol
- N=CC1SCC(=N)C1=O → C#N.N=C1CSC=C1O: 169 ± 3, 40 ± 3
- CC#CC(N)C=N → C#N.CC=C=CN: 176 ± 2, 38 ± 2
- N#C[CH-]O → C#N.[CH-]=O: 180 ± 1, 72 ± 1
- CC1=C(OC#N)C(C)(C)C=C1 → C#N.C=C1C=CC(C)(C)C1=O: 236 ± 3, -20 ± 3
- C=NC(=C)C(=C)CC → C#N.C=C=C(C)CC: 243 ± 2, 68 ± 2
- N#CN1C=CCC1 → C#N.C1=CCN=C1: 279 ± 2, 48 ± 2
- C=NC(=O)N(C)CC → C#N.CCN(C)[C]O: 322 ± 3, 228 ± 2
- CC(C)(C=N)/N=C(\N)OO → C#N.CC(C)/N=C(\N)OO: 418 ± 3, 48 ± 3
- C=C(C)[C@@H]1C[C@H](C=N)P1 → C#N.C=C(C)C1CCP1: 421 ± 3, 49 ± 3
- CO/C(C=N)=C(\C)CF → C#N.CO/C=C(\C)CF: 452 ± 9, 38 ± 3